Isomers, calculated energies in kJ/mol (gas phase, electronic energies; best shapes found; machine-learned potential, ±2 kJ/mol)

CCC(=C/O)/C=N/C  0
C=N/C=C(\CC)CO  54
C/C=C(\C=N/C)CO  65
C/C=C(/C=N\C)CO  73
CCC1(/C=N/C)CO1  88
C/N=C\C1(CO)CC1  102

CNC[C@H](Cl)[C@H](C)C(N)=O  0
CNC[C@H](Cl)[C@H](C)C(=N)O  52
CNCC(Cl)/C(C)=C(/N)O  100

CC(C)=C(C=O)NS  0
CC(C)/C(C=O)=N/S  0
C=C(C)/C(=C/O)NS  31
CC(C)/C(C=O)=[NH+]/[S-]  37

CC(C)(N)C1CS[SiH2]1  0
CC1(C)NSCC1[SiH3]  84
CC(C)(N)C([SiH3])C=S  109

CCCO/C(Cl)=N/O  0
CCC(Cl)OCN=O  67
CCCO/C(Cl)=[NH+]\[O-]  76
CCCOC(Cl)N=O  84

Cc1cccp1C  0
CC1=PC(C)C=C1  12
C=C1C=CCP1C  15
CC1(C)C=CC=P1  23
C=P1=C(C)C=CC1  179
C=P1=CC=CC1C  179

C[C@@H](N)O[C@H](C)C=O  0
C[C@@H](O)[C@@H]1CCNO1  120
C=CC(O)ONCC  180
CCNO[C@H]1O[C@@H]1C  222

COC=C=C(CO)OC  0
COC(C#CCO)OC  3
COC(/C=C1\CO1)OC  18

N=C(O)C1=CCOC1=S  0
N=C1CCOC(=S)C1=O  92
O=C1NC12CCOC2=S  111

O=C(O)C(Cl)CC#CF  0
O=C(Cl)C(O)CC#CF  46
OC(O)(Cl)/C=C\C#CF  86
OC(O)(Cl)/C=C/C#CF  89
O[C@]1(Cl)OC(F)=C2C[C@H]21  93
O[C@]1(Cl)O[C@H]1CC#CF  154